Calculated reaction energies (gas phase, electronic energies; reactants and products apart; closed-shell steps only; machine-learned potential, ±0.6 kcal/mol)

Start: OC1CC/C1=C(\F)Br
→ F/C(Br)=C1/C=CC1.O: ΔE = +16 kcal/mol  (loss of water)
→ O=CCC/C=C(\F)Br: ΔE = -14 kcal/mol
→ F[C@@H](Br)[C@]12CC[C@H]1O2: ΔE = +10 kcal/mol
→ CC/C(C=O)=C(\F)Br: ΔE = -18 kcal/mol
→ OC1CCC(F)=C1Br: ΔE = -25 kcal/mol
→ O[C@@H]1[C@H]2C[C@@]12[C@H](F)Br: ΔE = +16 kcal/mol

Start: CC(=O)CCN=C=O.[SiH4]
→ CC(=O)CCN([SiH3])C=O: ΔE = -34 kcal/mol  (addition)
→ CC(CCN=C=O)O[SiH3]: ΔE = -38 kcal/mol  (addition)
→ CC(=O)CC/N=C/O[SiH3]: ΔE = -31 kcal/mol  (addition)
→ CC1CCN([SiH3])C(=O)O1: ΔE = -44 kcal/mol

Start: O=C=NCc1cccs1.Oc1ccccc1
→ O=C=NCC1=CC[C@@H]([C@@H]2C=CC=CC2=O)S1: ΔE = +13 kcal/mol  (addition)
→ O=C(/N=C\c1cccs1)C1(O)C=CC=CC1: ΔE = +19 kcal/mol  (addition)

Start: C=CN(CF)C(C)N
→ C/C=N/CF.C=CN: ΔE = +16 kcal/mol
→ C=CNCF.CC=N: ΔE = +17 kcal/mol
→ C=CN(C=C)CF.N: ΔE = +16 kcal/mol  (loss of ammonia)
→ C.C=CN(C=N)CF: ΔE = +12 kcal/mol  (loss of methane)